Ring closure (ring of 4): 6 computed examples (gas phase, electronic energies; closed-shell steps only; ±0.03 eV)

reaction energy, barrier in eV
C=C1C=CB/C(=C/C)O1 | C/C=C1/BC2C=C(C2)O1 | 2.83 | 3.34
CC/C(C)=C(C)\N=C\S | CC[C@@]1(C)C(C)=N[C@H]1S | 0.13 | 1.55
CC(C)/C(C=S)=C/O | CC(C)C1=CSC1O | 0.57 | 1.88
C/C=C(F)/C(C)=C(\F)CN | CC1=C(F)[C@@H](C)[C@]1(F)CN | 0.04 | 1.95
C=C(C)C(=C=O)CP | CC1=C(CP)C(=O)C1 | -0.18 | 1.15
C=C(C)/N=C(/N)O | CC1=NC(N)(O)C1 | 0.74 | 2.08